[R]C1=NOCC1: computed barriers for 49 substituents R (gas phase, electronic energies; closed-shell steps only; lowest routes found; machine-learned potential)

R = acetyl: CC(=O)C1=NOCC1 → C=CC(N=O)C(C)=O

barrier, kcal/mol
OB(O)C1=NOCC1 → C=CC(N=O)B(O)O: 79.1 ± 0.6
CC(=O)C1=NOCC1 → C=CC(N=O)C(C)=O: 79.7 ± 0.6
NC(=O)C1=NOCC1 → C=CC(N=O)C(N)=O: 79.8 ± 0.6
COC(=O)C1=NOCC1 → C=CC(N=O)C(=O)OC: 80.6 ± 0.6
CS(=O)C1=NOCC1 → C=CC(N=O)S(C)=O: 81.7 ± 0.7
[SiH3]C1=NOCC1 → C=CC([SiH3])N=O: 82.1 ± 0.5
C[Si](C)(C)C1=NOCC1 → C=CC(N=O)[Si](C)(C)C: 82.4 ± 0.7
CP(C)C1=NOCC1 → C=CC(N=O)P(C)C: 82.4 ± 0.6
COCC1=NOCC1 → C=CC(COC)N=O: 82.7 ± 0.6
CS(=O)(=O)C1=NOCC1 → C=CC(N=O)S(C)(=O)=O: 83.0 ± 0.7
C1CC(C2CO2)=NO1 → C=C[C@H](N=O)[C@H]1CO1: 83.1 ± 0.7
FCC1=NOCC1 → C=CC(CF)N=O: 83.2 ± 0.5
NCC1=NOCC1 → C=CC(CN)N=O: 83.2 ± 0.6
FC(F)C1=NOCC1 → C=CC(N=O)C(F)F: 83.2 ± 0.6
OCC1=NOCC1 → C=CC(CO)N=O: 83.3 ± 0.6
N#CC1=NOCC1 → C=CC(C#N)N=O: 83.4 ± 0.5
FC(F)(F)C1=NOCC1 → C=CC(N=O)C(F)(F)F: 83.7 ± 0.7
ClCC1=NOCC1 → C=CC(CCl)N=O: 83.9 ± 0.5
CC#CC1=NOCC1 → C=CC(C#CC)N=O: 84.0 ± 0.6
CC(=O)OC1=NOCC1 → C=CC(N=O)OC(C)=O: 84.0 ± 0.7
OCCC1=NOCC1 → C=CC(CCO)N=O: 84.1 ± 0.6
CC(=O)CC1=NOCC1 → C=CC(CC(C)=O)N=O: 84.1 ± 0.6
c1cc(C2=NOCC2)ccn1 → C=CC(N=O)c1ccncc1: 84.5 ± 0.8
C#CCC1=NOCC1 → C#CCC(C=C)N=O: 84.5 ± 0.6
C=CCC1=NOCC1 → C=CCC(C=C)N=O: 84.5 ± 0.6
CCC1=NOCC1 → C=CC(CC)N=O: 84.6 ± 0.5
C1CC(C2=NOCC2)C1 → C=CC(N=O)C1CCC1: 84.6 ± 0.6
N#Cc1ccc(C2=NOCC2)cc1 → C=CC(N=O)c1ccc(C#N)cc1: 85.0 ± 0.9
CC1=NOCC1 → C=CC(C)N=O: 85.0 ± 0.5
C=CC1=NOCC1 → C=CC(C=C)N=O: 85.1 ± 0.5
c1ccc(C2=NOCC2)cc1 → C=CC(N=O)c1ccccc1: 85.1 ± 0.8
O=C(O)CC1=NOCC1 → C=CC(CC(=O)O)N=O: 85.2 ± 0.7
N#CCC1=NOCC1 → C=CC(CC#N)N=O: 85.2 ± 0.6
CC(C)(C)C1=NOCC1 → C=CC(N=O)C(C)(C)C: 85.2 ± 0.7
Cc1ccc(C2=NOCC2)cc1 → C=CC(N=O)c1ccc(C)cc1: 85.3 ± 0.8
Clc1ccc(C2=NOCC2)cc1 → C=CC(N=O)c1ccc(Cl)cc1: 85.3 ± 0.9
SC1=NOCC1 → C=CC(S)N=O: 85.5 ± 0.5
Fc1ccc(C2=NOCC2)cc1 → C=CC(N=O)c1ccc(F)cc1: 85.5 ± 0.9
C=C(C)C1=NOCC1 → C=CC(N=O)C(=C)C: 85.7 ± 0.6
COc1ccc(C2=NOCC2)cc1 → C=CC(N=O)c1ccc(OC)cc1: 85.7 ± 0.9
c1csc(C2=NOCC2)c1 → C=CC(N=O)c1cccs1: 85.8 ± 0.7
Nc1ccc(C2=NOCC2)cc1 → C=CC(N=O)c1ccc(N)cc1: 85.8 ± 0.8
FC(F)(F)OC1=NOCC1 → C=CC(N=O)OC(F)(F)F: 86.0 ± 0.7
NC1=NOCC1 → C=CC(N)N=O: 86.2 ± 0.4
ClC1=NOCC1 → C=CC(Cl)N=O: 86.5 ± 0.4
CN(C)C1=NOCC1 → C=CC(N=O)N(C)C: 86.8 ± 0.6
FC1=NOCC1 → C=CC(F)N=O: 87.2 ± 0.5
c1coc(C2=NOCC2)c1 → C=CC(N=O)c1ccco1: 87.5 ± 0.7
COC1=NOCC1 → C=CC(N=O)OC: 88.6 ± 0.5